Calculated reaction energies (gas phase, electronic energies; reactants and products apart)

Start: CO/C(SC)=C(/C)C(O)S
1. CO/C(SC)=C(/C)C=S.O; reaction energy 26 ± 3 kJ/mol  (loss of water)
2. CO/C(SC)=C(/C)C=O.S; reaction energy 33 ± 3 kJ/mol  (loss of hydrogen sulfide)
3. CO[C@@H](SC)[C@]1(C)S[C@@H]1O; reaction energy -15 ± 3 kJ/mol
4. CSC(=O)C(C)(C)C(O)S; reaction energy -136 ± 3 kJ/mol  ([1,3] shift of a group)
Start: C=C(C)C(=C)F
1. CC1=C(F)CC1; reaction energy 37 ± 2 kJ/mol  (ring closure (ring of 4))
2. C#CC(=C)C.F; reaction energy 118 ± 2 kJ/mol  (loss of hydrogen fluoride)
Start: O=C1C2=C1C(=S)C2
1. C=C1C(=O)C1=C=S; reaction energy -162 ± 2 kJ/mol  (ring opening)
Start: C/C=C1/CCO1.O=c1[nH]c(F)co1
1. C/C=C1/CCO1.Oc1nc(F)co1; reaction energy 21 ± 4 kJ/mol  (hydrogen shift, carried by another molecule)